Calculated reaction energies (gas phase, no zero-point energy; reactants and products apart; from a machine-learned potential, ±0.6 kcal/mol)

CCON1CC[SiH2]C1C
→ C/C=N/CC[SiH2]OCC: ΔE -53 kcal/mol
→ CC1=NCC[SiH2]1.CCO: ΔE -20 kcal/mol  (loss of ethanol)
→ CC1N=CC[SiH2]1.CCO: ΔE -19 kcal/mol  (loss of ethanol)
→ C=CNC(C)[SiH2]OCC: ΔE -45 kcal/mol

---

CC1(S)CC1=O.Cc1o[nH][nH]sc1F
→ Cc1on(C(=O)CC(C)S)[nH]sc1F: ΔE -62 kcal/mol